Computed reactions and their energies (gas phase, no zero-point energy; ±0.6 kcal/mol)

C=C(S)/C(CC)=C(/C)O

| product | reaction energy (kcal/mol) |
|---|---|
| CC/C(C(C)=O)=C(/C)S | -9.9 |
| CCC(C(C)=O)C(C)=S | -11.8 |
| CCC1=C(S)CC1(C)O | 6.5 |